Partners for CSCC(=O)F: lowest computed barriers found (gas phase, no zero-point energy; reactants and products apart; from a machine-learned potential, ±0.6 kcal/mol)

phosphaethene: CPO/C(F)=C\SC, barrier 28 kcal/mol, ΔE -12 kcal/mol
hydrogen cyanide: CS/C=C(\F)OC=N, barrier 44 kcal/mol, ΔE 18 kcal/mol
methylenetrimethylphosphorane: CSCC1(F)CP(C)(C)(C)O1, barrier -2 kcal/mol, ΔE -27 kcal/mol
silane: CSCC=O.F[SiH3], barrier 35 kcal/mol, ΔE -32 kcal/mol
methanol: COC(O)(F)CSC, barrier 40 kcal/mol, ΔE -10 kcal/mol
furan: CSC[C@]1(F)O[C@@H]2C=C[C@H]1O2, barrier 33 kcal/mol, ΔE 15 kcal/mol